Computed reactions, easiest found (gas phase, no zero-point energy; reactants and products apart; closed-shell steps only; from a machine-learned potential)

**C=CC1=NOC1(C)CC**
* C=C/C(N=O)=C(\C)CC, Ea = 41.9 ± 0.7 kcal/mol, ΔE = 10.7 ± 0.7 kcal/mol  (ring opening)

**BrC1N=CCO1.C/C(O)=C1/NO1**
* CC(=O)[C@]1([C@H]2CO[C@@H](Br)N2)NO1, Ea = 11.3 ± 0.8 kcal/mol, ΔE = -47.2 ± 0.8 kcal/mol  (addition)

**C/N=C1\CC1CN**
* C=N/C(C)=C\CN, Ea = 53.1 ± 2.1 kcal/mol, ΔE = -19.1 ± 0.5 kcal/mol
* C=N.CN=C1CC1, Ea = 104.0 ± 0.5 kcal/mol, ΔE = 23.9 ± 0.5 kcal/mol

**C/C(=N\[OH2+])c1ccco1**
* C/C(=[NH+]\O)c1ccco1, Ea = 26.8 ± 0.6 kcal/mol, ΔE = -33.5 ± 0.6 kcal/mol  ([1,2] hydrogen shift)

**CCON=C=O.S=CC1NO1**
* CCO/N=C(/[O-])O/[NH+]=C\C=S, Ea = 30.4 ± 2.1 kcal/mol, ΔE = -8.4 ± 2.1 kcal/mol
* CCON(C=O)S/C=C1\NO1, Ea = 49.6 ± 0.9 kcal/mol, ΔE = -11.3 ± 0.8 kcal/mol  (addition)

**C/C=C(\C)C(O)ON(C)C**
* C/C=C(\C)C(O)O.C=NC, Ea = 61.8 ± 0.7 kcal/mol, ΔE = -14.7 ± 0.7 kcal/mol
* C/C(=C\ON(C)C)C(C)O, Ea = 63.0 ± 0.7 kcal/mol, ΔE = 5.2 ± 0.7 kcal/mol  ([1,3] shift of a group)
* C[C@@H]1[C@@H](C)CN(C)O[C@H]1O, Ea = 107.3 ± 0.7 kcal/mol, ΔE = -19.3 ± 0.7 kcal/mol

**C=CC(N)[Se]C**
* C=[C-]C([NH3+])[Se]C, Ea = 72.2 ± 0.4 kcal/mol, ΔE = 69.3 ± 0.5 kcal/mol  ([1,3] hydrogen shift)
* C=C.C[Se]C=N, Ea = 79.3 ± 2.0 kcal/mol, ΔE = 21.1 ± 0.4 kcal/mol  (loss of ethylene)
* C[Se][C@H]1N[C@@H]1C, Ea = 79.7 ± 0.4 kcal/mol, ΔE = 9.1 ± 0.4 kcal/mol

**C=C(C)C(C)(CC)C(=O)OC**
* C=C(C)C(C)([C]O)CC.C=O, Ea = 105.4 ± 0.4 kcal/mol, ΔE = 85.7 ± 0.4 kcal/mol  (loss of formaldehyde)